Easiest computed reactions found for C=CC(F)F, by partner (electronic energies, gas phase; relative to the pair in contact; products in contact; machine-learned potential, ±1.8 kJ/mol)

| partner | products | barrier (kJ/mol) | reaction energy (kJ/mol) |
|---|---|---|---|
| hydronium | C=C[CH+]F.F.O | 28 | 18 |
| fluoride | FC[CH-]C(F)F | 50 | 44 |
| methoxymethyl cation | C=C[CH+]F.COCF | 54 | 46 |
| acetylium | C=CC(F)/[O+]=C(/C)F | 63 | 3 |
| chloride | C=CC(F)Cl.[F-] | 177 | 110 |
| bromide | C=CC(F)Br.[F-] | 192 | 140 |